Calculated reactions, lowest barriers found (gas phase, electronic energies; products apart; closed-shell steps only; from a machine-learned potential, ±0.8 kcal/mol)

From C#CC#C/C=C(\F)C(C)CP
* C#CC=C=C[C@]1(F)C[C@H]1CP, energy change 16 kcal/mol; barrier 86 kcal/mol
From COc1ccc(CC(=N)O)cc1
* COc1ccc(CC(N)=O)cc1, energy change -11 kcal/mol; barrier 36 kcal/mol
* COc1ccc(CC#N)cc1.O, energy change 11 kcal/mol; barrier 66 kcal/mol
* COC1=CC=C2CC(=N)OC2C1, energy change 27 kcal/mol; barrier 80 kcal/mol
* COc1ccc(C)cc1.N=C=O, energy change 6 kcal/mol; barrier 86 kcal/mol